Calculated reactions, lowest barriers found (gas phase, electronic energies; relative to the pair in contact; closed-shell steps only; from a machine-learned potential)

reactant: CC#[O+].CC(C)C1CS1
product: C=C([SH+]C(C)=O)C(C)C
reaction energy: -47 ± 3 kJ/mol
barrier: 237 ± 9 kJ/mol